Loss of hydrogen sulfide, calculated barrier and reaction energy (electronic energies, gas phase; products apart; closed-shell steps only; machine-learned potential)

barrier, reaction energy in kJ/mol
C=CC[C@H](N)C[C@@H](C)S>>C=CCC(N)/C=C/C.S  288 ± 3  84 ± 3
C=C=C(OC(=C)Cl)N(C)S>>C#C/C(=N/C)OC(=C)Cl.S  195 ± 9  11 ± 3
O/C(S)=C(/Cl)C#CCl>>O=C=C(Cl)C#CCl.S  221 ± 2  98 ± 2
CNC(C)(S)C#CO>>CNC(C)=C=C=O.S  115 ± 3  -76 ± 3
CCC(S)CN>>C/C=C/CN.S  289 ± 2  88 ± 2
C/C(=C\[SiH3])[Si](C)(N)S>>C=[Si](N)/C(C)=C/[SiH3].S  325 ± 3  288 ± 2
C/N=C(\C)C(=O)S>>C=NC(C)=C=O.S  324 ± 2  162 ± 2
C[C@H](C=O)[C@H](O)S>>CC(C=O)C=O.S  210 ± 2  55 ± 2
O=S(=O)(O)CS>>O=S1(=O)CO1.S  320 ± 2  213 ± 2
C/N=C(/NC)C(=O)S>>C=NC(=C=O)NC.S  296 ± 2  179 ± 2
CN[C@](O)(F)[C@H](C)S>>C=CC(O)(F)NC.S  313 ± 2  102 ± 2
CCC(N)(S)S>>CCC(=N)S.S  159 ± 2  47 ± 2